Calculated reaction path (electronic energies, gas phase; ±0.02 eV)

FC1(Br)OCS1 → C=S.O=C(F)Br (retro-[2+2] cycloaddition)

Start (Å)
F 2.06 -0.36 0.10
C 0.84 -0.11 -0.41
Br 0.97 -0.50 -2.31
O -0.13 -0.85 0.22
C -1.00 0.22 0.62
S 0.15 1.51 0.01
H -1.93 0.19 0.07
H -1.15 0.22 1.69

Saddle point (Å), 1.77 eV above the start
F 2.26 -0.22 -0.05
C 0.93 -0.28 -0.18
Br 0.58 -0.51 -2.14
O 0.30 -1.03 0.61
C -1.14 0.45 0.48
S 0.18 1.48 0.36
H -1.42 -0.16 -0.36
H -1.87 0.59 1.27

Product (Å), -0.15 eV from the start
F 2.38 -0.55 -0.32
C 1.20 -0.98 -0.72
Br 0.95 -0.58 -2.54
O 0.45 -1.57 -0.03
C -1.38 0.93 0.95
S -0.22 1.86 0.32
H -1.29 -0.15 0.96
H -2.28 1.36 1.38

Bond lengths, start to saddle to product (Å; atoms in order): C2–S6 1.81, 1.99, 3.35; O4–C5 1.44, 2.07, 3.24


C/C(CF)=C(\Br)C=N → CC(=C\F)/C(Br)=C\N ([1,5] hydrogen shift)

Start (Å)
C -0.61 1.30 1.44
C -0.23 0.34 0.35
C -1.19 0.28 -0.81
F -2.43 0.74 -0.40
C 0.88 -0.42 0.36
Br 2.08 -0.40 1.84
C 1.32 -1.34 -0.69
N 0.88 -1.25 -1.88
H -0.93 2.24 1.00
H 0.21 1.47 2.12
H -1.46 0.90 2.00
H -1.31 -0.73 -1.19
H -0.85 0.91 -1.63
H 2.04 -2.10 -0.37
H 1.29 -1.98 -2.46

Saddle point (Å), 1.29 eV above the start
C -0.73 1.13 1.53
C -0.15 0.52 0.29
C -0.95 0.51 -0.89
F -2.24 0.93 -0.68
C 1.04 -0.21 0.29
Br 2.22 -0.18 1.77
C 1.26 -1.23 -0.65
N 0.52 -1.32 -1.75
H -1.23 2.07 1.30
H 0.03 1.29 2.28
H -1.49 0.46 1.95
H -0.58 -0.70 -1.45
H -0.54 0.97 -1.78
H 1.96 -2.01 -0.39
H 0.54 -2.25 -2.14

Product (Å), -0.05 eV from the start
C -0.98 0.76 1.58
C -0.20 0.66 0.30
C -0.52 1.33 -0.80
F -1.60 2.13 -0.85
C 0.96 -0.24 0.24
Br 2.34 0.09 1.51
C 1.14 -1.25 -0.63
N 0.28 -1.59 -1.66
H -1.78 1.49 1.49
H -0.32 1.06 2.40
H -1.40 -0.20 1.85
H -0.64 -1.19 -1.59
H 0.04 1.31 -1.73
H 2.05 -1.83 -0.57
H 0.26 -2.57 -1.86

Changing bonds at start, saddle and product (Å; atoms numbered as listed): C3–H12 1.09, 1.39, 2.64; N8–H12 2.36, 1.29, 1.01